Computed reactions, easiest found (gas phase, no zero-point energy; reactants and products apart; closed-shell steps only; ±4 kJ/mol)

reaction, reaction energy, barrier (kJ/mol)
N#COC(=S)Cl.O[C@H](P)[C@@H]1CN1>>N#COP[C@@H](O)[C@@H]1CN1.S=CCl,-68,230
N#COC(=S)Cl.O[C@H](P)[C@@H]1CN1>>O[C@H](P/N=C/OC(=S)Cl)[C@@H]1CN1,-120,270